Lowest calculated barriers found (gas phase, electronic energies; products apart; closed-shell steps only)

reaction, barrier, reaction energy (kJ/mol)
C=CN(C)O -> C/C=[N+](/C)[O-] | 119 ± 2 | -32 ± 2
C=CN(C)O -> C/N=C/CO | 211 ± 1 | -153 ± 2
C=CN(C)O -> C=CN=C.O | 252 ± 1 | -92 ± 1
C=CN(C)O -> CC1ON1C | 290 ± 1 | 9 ± 1
C=CN(C)O -> C=C=NC.O | 292 ± 9 | -72 ± 2
CC/C(C=S)=C\S -> CC=C(C=S)C=S.[H][H] | 248 ± 2 | 158 ± 2
CC/C(C=S)=C\S -> C.C=C(C=S)C=S | 278 ± 2 | 102 ± 2
C[C@H]1CCC[C@@H](CBr)[C@]1(O)P -> C[C@H]1CCC[C@@H](CBr)C1=P.O | 217 ± 3 | 37 ± 3
C[C@H]1CCC[C@@H](CBr)[C@]1(O)P -> Br.C=C1CCC[C@H](C)[C@@]1(O)P | 255 ± 3 | 81 ± 3
C[C@H]1CCC[C@@H](CBr)[C@]1(O)P -> CC(CCCCCBr)C(=O)P | 369 ± 3 | 33 ± 3
C[C@H]1CCC[C@@H](CBr)[C@]1(O)P -> CCCCCC(CBr)C(=O)P | 374 ± 3 | 35 ± 3
C/C=C1\S[C@H](C)C[C@H]1C -> C=CCC(C)C(=S)CC | 249 ± 3 | 85 ± 3
C/C=C1\S[C@H](C)C[C@H]1C -> C/C=C/C(C)C(=S)CC | 324 ± 3 | 81 ± 3
C/N=C/P(N=N)N/C=N\N -> CN/C=P\N/C=N\N.N#N | 51 ± 3 | -192 ± 3
C/N=C/P(N=N)N/C=N\N -> C/N=C/[P-][NH2+]/C=N\N.N#N | 51 ± 3 | -41 ± 3
C/N=C/P(N=N)N/C=N\N -> C/N=C/[P-]NCN=[NH2+].N#N | 136 ± 3 | -42 ± 9
C=C(N)C(C)(F)C/C=N/C -> CN[C@H]1CC(=N)[C@](C)(F)C1 | 166 ± 3 | -41 ± 3
C=C(N)C(C)(F)C/C=N/C -> CN1C=C[C@](C)(F)[C@]1(C)N | 225 ± 3 | -40 ± 3
C=C(N)C(C)(F)C/C=N/C -> C=C1N[C@H](NC)C[C@@]1(C)F | 234 ± 3 | -26 ± 3
C=C(N)C(C)(F)C/C=N/C -> C=C(N)/C(C)=C/C=N/C.F | 266 ± 3 | 47 ± 3
C=C(N)C(C)(F)C/C=N/C -> C/N=C/CC(C)(F)C(C)=N | 270 ± 3 | -15 ± 3